Isomers by computed energy, eV (gas phase, electronic energies; best shapes found; machine-learned potential)

COC(=O)CCCOC(C)=O < CO/C(O)=C/CCOC(C)=O < C=C(O)OCCCC(=O)OC < COC1=CCCOC(C)(O)O1
0.00, 1.11 ± 0.02, 1.17 ± 0.02, 1.62 ± 0.02

---

CC1=NSN[C@H](N)[C@H]1O < C/C(=N/SN)C(O)C=N < C[C@]12NSN[C@H](N1)[C@H]2O < CC1=NS[N-][C@H]([NH3+])[C@H]1O
0.00, 0.52 ± 0.03, 0.89 ± 0.03, 1.91 ± 0.03

---

CC1(CO)C=C(O)CS1 < C/C(=C/C(=O)CS)CO < C/C(=C\C(=O)CS)CO < CC(CO)C1=C(O)CS1 < CC(=C=C(O)CS)CO
0.00, 0.37 ± 0.03, 0.44 ± 0.03, 0.66 ± 0.03, 1.45 ± 0.03

---

CC1=NSSC1 < CC1(N=S)CS1 < CC12CSN1S2 < CC1([S-])C[N+]1=S
0.00, 1.70 ± 0.09, 1.76 ± 0.09, 2.99 ± 0.09